Isomers, calculated energies in kcal/mol (gas phase, electronic energies; best shapes found)

C[C@H]1C[C@@](O)(F)CO1  0
C[C@H]1C[C@](F)(CO)O1  15 ± 1
CC(O)C/C(F)=C\O  16 ± 1

Cl[C@H]1OCCCC[C@@H]1Br  0
Cl[C@H](Br)[C@H]1CCCCO1  2 ± 1
C=CCC[C@@H](O)[C@H](Cl)Br  14 ± 1
OCCC/C=C/C(Cl)Br  17 ± 1
OCCCC/C=C(/Cl)Br  18 ± 1

CN/C(C)=C(/O)C=N  0
C/N=C(C)/C(O)=C\N  1 ± 1
CN/C(C)=C(\O)C=N  4 ± 1
CNC1(C)NC=C1O  24 ± 1
CN[C@]1(C)N[C@H]2O[C@H]21  34 ± 1
C[NH2+]C1(C)NC=C1[O-]  47 ± 1

C/C(=C\Cl)C(F)=S  0
C/C=C(\Cl)C(F)=S  3 ± 1
CC#CC(F)(S)Cl  30 ± 1
CC1=C(S)C1(F)Cl  31 ± 1
CC1(F)C(S)=C1Cl  35 ± 1
CC1=C(Cl)C1(F)S  37 ± 1

C#CC1=CCN=CC1=O  0
C#CC1=C([O-])C=[N+]=CC1  35 ± 2
C#CC1=CC[NH+]=C=C1[O-]  40 ± 1

OCC1=NCCC1F  0
OCC1(F)C=CCN1  2 ± 1
N=C1COCCC1F  6 ± 1
C[C@H]1OCC(=N)[C@H]1F  7 ± 1
C=CC(F)C(=N)CO  16 ± 1
C=CC(F)/C(N)=C\O  20 ± 1
C[C@H]1N=C(CO)[C@H]1F  23 ± 1